Hydrogen transfer between molecules, calculated barrier and reaction energy (gas phase, electronic energies; relative to the pair in contact; products in contact; from a machine-learned potential)

(barrier, reaction energy; eV)
- CC(=O)[O-].O=CCC(=O)O → CC(=O)O.O=C(O)/C=C/[O-]: 0.14 ± 0.02, -0.23 ± 0.02
- CC(=O)[O-].O=C(O)CC(F)(F)F → CC(=O)O.[O-]/C(O)=C\C(F)(F)F: 0.20 ± 0.04, -0.04 ± 0.04
- CC(=O)[O-].O=C(O)Cc1ccncc1 → CC(=O)O.[O-]/C(O)=C\c1ccncc1: 0.29 ± 0.04, 0.06 ± 0.04
- CC(=O)[O-].CSCC(=O)O → CC(=O)O.CS/C=C(\[O-])O: 0.40 ± 0.03, 0.22 ± 0.03
- CC(=O)O.CC(=O)[O-] → C=C([O-])O.CC(=O)O: 0.51 ± 0.01, 0.47 ± 0.01
- CC(=O)[O-].O=C(O)CC1CO1 → CC(=O)O.[O-]/C(O)=C\C1CO1: 0.57 ± 0.02, 0.51 ± 0.02
- CC(=O)[O-].O=C(O)CF → CC(=O)O.[O-]/C(O)=C/F: 0.59 ± 0.03, 0.57 ± 0.03
- CC(=O)O.O=P([O-])(O)O → C=C([O-])O.O=P(O)(O)O: 0.65 ± 0.03, 0.51 ± 0.03
- CCCC(=O)O.O=P([O-])(O)O → CC/C=C(\[O-])O.O=P(O)(O)O: 0.68 ± 0.03, 0.58 ± 0.03
- CC#[O+].O=C(O)CC(=O)O → C=C=O.O=C(O)CC(O)=[OH+]: 1.02 ± 0.02, 0.75 ± 0.02